Loss of hydrogen, calculated barrier and reaction energy (gas phase, no zero-point energy; products apart; closed-shell steps only; machine-learned potential)

(barrier, reaction energy; kcal/mol)
CC#CCNP → C=C=C=CNP.[H][H]: 82 ± 1, +40 ± 1
N[C@]12C[C@]1(F)C2 → NC1=CC(F)=C1.[H][H]: 72 ± 1, +37 ± 1
C=C=C(N)N → C#CC(=N)N.[H][H]: 66 ± 1, +28 ± 1
N/C(Cl)=N\S → N=C(Cl)N=S.[H][H]: 71 ± 2, +58 ± 2
CCBCC(C)(C)[SiH3] → CCB1CC(C)([SiH3])C1.[H][H]: 47 ± 1, +29 ± 1
CC(C)NC=S → CC(C)N=C=S.[H][H]: 91 ± 1, +24 ± 1